Computed reactions, easiest found (gas phase, no zero-point energy; reactants and products apart)

# CC(C)C#CC(C)(S)Cl
- CC(=S)C#CC(C)C.Cl: activation energy 1.63 ± 0.03 eV, ΔE 0.36 ± 0.03 eV  (loss of hydrogen chloride)
- CC(Cl)=C=C(S)C(C)C: activation energy 2.49 ± 0.09 eV, ΔE -0.21 ± 0.03 eV  ([1,3] shift of a group)
- CC(C)/C=C1/SC1(C)Cl: activation energy 2.55 ± 0.03 eV, ΔE -0.47 ± 0.03 eV
- CC(C)=C=C=C(C)Cl.S: activation energy 2.71 ± 0.03 eV, ΔE 0.91 ± 0.03 eV  (loss of hydrogen sulfide)
- CC(C)C1=C(S)C1(C)Cl: activation energy 2.99 ± 0.09 eV, ΔE 0.18 ± 0.03 eV
- CC(C)C#CC(Cl)CS: activation energy 3.87 ± 0.09 eV, ΔE -0.03 ± 0.03 eV

---

# C#N.N=CCN
- N=CN/C=C\N: activation energy 1.51 ± 0.02 eV, ΔE -0.72 ± 0.02 eV  (addition)
- N=CN/C=C/N: activation energy 1.53 ± 0.02 eV, ΔE -0.61 ± 0.02 eV  (addition)
- NCC1N=CN1: activation energy 2.18 ± 0.09 eV, ΔE 0.05 ± 0.02 eV  ([2+2] cycloaddition)
- N=CCNC=N: activation energy 2.18 ± 0.02 eV, ΔE -0.79 ± 0.02 eV  (addition)
- N=C/N=C/CN: activation energy 2.26 ± 0.02 eV, ΔE -0.41 ± 0.02 eV  (addition)
- NC1CN=CN1: activation energy 2.96 ± 0.02 eV, ΔE -1.14 ± 0.02 eV
- N=CC(=N)CN: activation energy 4.03 ± 0.02 eV, ΔE -0.53 ± 0.02 eV  (addition)

---

# C=CC/C(Br)=C(/C)O
- CC(=O)[C@@]1(Br)C[C@H]1C: activation energy 1.29 ± 0.02 eV, ΔE -0.30 ± 0.02 eV
- CC1=C(Br)CC(C)O1: activation energy 2.14 ± 0.02 eV, ΔE -0.60 ± 0.02 eV
- C=C.C=C(Br)C(C)=O: activation energy 2.26 ± 0.09 eV, ΔE 0.69 ± 0.02 eV  (loss of ethylene)
- C=C(O)[C@@]1(Br)C[C@H]1C: activation energy 2.53 ± 0.03 eV, ΔE 0.24 ± 0.02 eV
- CC1=C(Br)CCCO1: activation energy 2.86 ± 0.02 eV, ΔE -0.61 ± 0.02 eV
- C=C(O)[C@@]1(Br)C[C@@H]1C: activation energy 2.88 ± 0.03 eV, ΔE 0.26 ± 0.02 eV
- Br.C=CC=C=C(C)O: activation energy 3.04 ± 0.02 eV, ΔE 1.27 ± 0.03 eV  (loss of hydrogen bromide)
- C#C.C=C(Br)C(C)O: activation energy 3.29 ± 0.02 eV, ΔE 1.86 ± 0.02 eV  (loss of acetylene)

---

# C1CC2=C(O1)S2.CCN1SC(N)=C1C
- C=C1N(CC)S[C@@]1(N)[C@]12CCO[C@H]1S2: activation energy 0.16 ± 0.04 eV, ΔE -3.50 ± 0.04 eV  (addition)

---

# CC(=N)C/C(F)=C\O
- C[C@@]1(N)C[C@]1(F)C=O: activation energy 0.71 ± 0.02 eV, ΔE 0.26 ± 0.02 eV
- CC(N)/C=C(/F)C=O: activation energy 1.94 ± 0.02 eV, ΔE 0.13 ± 0.02 eV
- C/C(N)=C\C(F)=C/O: activation energy 2.77 ± 0.02 eV, ΔE 0.12 ± 0.02 eV  ([1,3] hydrogen shift)
- CC(=N)C=C=CO.F: activation energy 3.17 ± 0.02 eV, ΔE 1.12 ± 0.03 eV  (loss of hydrogen fluoride)

---

# NC/C(CF)=C(/N)S
- C=C(CN)C(=N)S.F: activation energy 1.21 ± 0.03 eV, ΔE 0.30 ± 0.02 eV  (loss of hydrogen fluoride)
- NC/C(CF)=C(/[NH3+])[S-]: activation energy 1.42 ± 0.02 eV, ΔE 0.78 ± 0.03 eV  ([1,3] hydrogen shift)
- C=C(CN)C(N)=S.F: activation energy 1.97 ± 0.02 eV, ΔE -0.16 ± 0.02 eV  (loss of hydrogen fluoride)